Loss of ethylene: 12 computed examples (gas phase, electronic energies; products apart; closed-shell steps only; machine-learned potential, ±0.7 kcal/mol)

barrier, reaction energy in kcal/mol
CCC1C=CC(=O)N1>>C=C.O=C1CC=CN1  62.0  29.3
CC[SiH2]N(N)CCBr>>C=C.NN([SiH3])CCBr  81.9  36.0
C=CSC(CC)(OCC)SC>>C=C.C=CSC(O)(CC)SC  68.2  16.8
CCOC(C)C(N)=S>>C=C.CC(O)C(N)=S  74.3  19.2
CCN(C)CC(C)C(N)=O>>C=C.CNCC(C)C(N)=O  72.7  23.6
CCC/C=C\COS(C)(=O)=O>>C=C.C=CCCOS(C)(=O)=O  60.3  26.4
C=N[C@@](F)(CC)C[C@H](C)F>>C/N=C(/F)CC(C)F.C=C  61.4  26.1
C=C(C(C)C)C(C)(F)CC>>C/C(F)=C(\C)C(C)C.C=C  60.8  26.5
C/C=C/C(CC)CCl>>C=C.CC/C=C/CCl  61.4  27.4
C#CC/C(=N/CN)NCC>>C#CCC(=N)NCN.C=C  62.6  17.9
CC#CC(F)(CC)CC(C)C>>C=C.CC=C=C(F)CC(C)C  64.2  30.9
CCOCN(C)C>>C=C.CN(C)CO  70.3  16.9